Lowest calculated barriers found (gas phase, no zero-point energy; reactants and products apart; closed-shell steps only)

C=C=C=C(C)CC=C(C)C
1. CC1(C)CC#C[C@@]2(C)C[C@@H]12; barrier 45 ± 1 kcal/mol   ΔE 20 ± 1 kcal/mol
2. C=C(C#CC)CC=C(C)C; barrier 63 ± 1 kcal/mol   ΔE -10 ± 1 kcal/mol  ([1,5] hydrogen shift)
3. C=C=C1C(=C)CCC1(C)C; barrier 66 ± 2 kcal/mol   ΔE -25 ± 1 kcal/mol


O=N/C=C\F.OC1=CN=CC1
1. O=N[C@@H]1[C@H](F)[C@@H]2C[C@@]1(O)C=N2; barrier 10 ± 1 kcal/mol   ΔE -31 ± 1 kcal/mol  ([4+2] cycloaddition)
2. O=C1C=N[C@@H]([C@@H](F)/C=N/O)C1; barrier 11 ± 1 kcal/mol   ΔE -53 ± 1 kcal/mol  (addition)
3. O=N[C@@H]1[C@@H]2C[C@@](O)(C=N2)[C@@H]1F; barrier 13 ± 1 kcal/mol   ΔE -31 ± 1 kcal/mol  ([4+2] cycloaddition)
4. O=N[C@H]1[C@@H](F)[C@@]2(O)C=N[C@@H]1C2; barrier 18 ± 1 kcal/mol   ΔE -28 ± 1 kcal/mol  ([4+2] cycloaddition)
5. O=NC[C@@H](F)[C@H]1N=CCC1=O; barrier 20 ± 1 kcal/mol   ΔE -36 ± 1 kcal/mol  (addition)


NN(C=O)C1CC1
1. C=CCO/C=N/N; barrier 65 ± 1 kcal/mol   ΔE 12 ± 1 kcal/mol
2. C=CCN(N)C=O; barrier 67 ± 1 kcal/mol   ΔE -6 ± 1 kcal/mol
3. C/C=C/N(N)C=O; barrier 68 ± 2 kcal/mol   ΔE -11 ± 1 kcal/mol
4. [NH3+]N(C=O)[C-]1CC1; barrier 74 ± 1 kcal/mol   ΔE 74 ± 1 kcal/mol  ([1,3] hydrogen shift)
5. N/N=C/CCC=O; barrier 74 ± 1 kcal/mol   ΔE -5 ± 1 kcal/mol
6. C1=CC1.N/N=C/O; barrier 74 ± 1 kcal/mol   ΔE 59 ± 1 kcal/mol


BC(F)C1(C)CC1
1. BCC/C(C)=C\F; barrier 13 ± 1 kcal/mol   ΔE -8 ± 1 kcal/mol
2. CC1(BCF)CC1; barrier 40 ± 1 kcal/mol   ΔE -12 ± 1 kcal/mol
3. B/C(F)=C(\C)CC; barrier 67 ± 1 kcal/mol   ΔE -16 ± 1 kcal/mol
4. C[C@@H]1C[C@H]1BCF; barrier 73 ± 1 kcal/mol   ΔE -14 ± 1 kcal/mol


C/C(=C\Cl)C(C)(F)CCCO
1. CC(=C\Cl)/C(C)=C/CCO.F; barrier 56 ± 1 kcal/mol   ΔE 15 ± 1 kcal/mol  (loss of hydrogen fluoride)
2. C=C(CCCO)/C(C)=C/Cl.F; barrier 59 ± 1 kcal/mol   ΔE 14 ± 1 kcal/mol  (loss of hydrogen fluoride)
3. C/C(F)=C(\C)CCl.C=CCO; barrier 61 ± 1 kcal/mol   ΔE 26 ± 1 kcal/mol
4. C=CCC(C)(F)/C(C)=C/Cl.O; barrier 72 ± 1 kcal/mol   ΔE 13 ± 1 kcal/mol  (loss of water)
5. C[C@@]1([C@H](O)Cl)CCC[C@@]1(C)F; barrier 87 ± 1 kcal/mol   ΔE -20 ± 1 kcal/mol
6. C[C@@]1(F)CC[C@@H](O)[C@@]1(C)CCl; barrier 92 ± 1 kcal/mol   ΔE -18 ± 1 kcal/mol
7. C=O.CCC(C)(F)/C(C)=C/Cl; barrier 94 ± 1 kcal/mol   ΔE 18 ± 1 kcal/mol  (loss of formaldehyde)


O=C1CC1CCl
1. C=CCCl.[C-]#[O+]; barrier 34 ± 1 kcal/mol   ΔE -18 ± 1 kcal/mol  (retro-[2+1] cycloaddition)
2. C=CC=C=O.Cl; barrier 38 ± 1 kcal/mol   ΔE -5 ± 1 kcal/mol  (loss of hydrogen chloride)
3. C=C(O)/C=C/Cl; barrier 45 ± 1 kcal/mol   ΔE -16 ± 1 kcal/mol
4. C=CC(=O)CCl; barrier 58 ± 2 kcal/mol   ΔE -22 ± 1 kcal/mol
5. C=C1CC1=O.Cl; barrier 68 ± 1 kcal/mol   ΔE 27 ± 1 kcal/mol  (loss of hydrogen chloride)


C=C(O)C(C)(C)NOC
1. CONC(C)(C)C(C)=O; barrier 60 ± 1 kcal/mol   ΔE -11 ± 1 kcal/mol  ([1,3] hydrogen shift)
2. C=C(O)C(C)(NC)OC; barrier 84 ± 1 kcal/mol   ΔE -26 ± 1 kcal/mol
3. C#CC(C)(C)NOC.O; barrier 86 ± 1 kcal/mol   ΔE 32 ± 1 kcal/mol  (loss of water)


CC(=O)OS.CC1NC(=O)S1
1. CC(S)NC(=O)CC(=O)OS; barrier 64 ± 1 kcal/mol   ΔE -14 ± 1 kcal/mol
2. CC(=O)OSNC(C)SC=O; barrier 80 ± 1 kcal/mol   ΔE -8 ± 1 kcal/mol